Partners for CCCCCl: lowest computed barriers found (electronic energies, gas phase; reactants and products apart; closed-shell steps only; from a machine-learned potential, ±0.6 kcal/mol)

hydroxylamine: CCCCON.Cl, barrier 53.4 kcal/mol, ΔE 3.0 kcal/mol
hydrogen bromide: Br.C=CCC.Cl, barrier 53.6 kcal/mol, ΔE 19.1 kcal/mol
cyclopentadiene: ClCCCCC1C=CCC1, barrier 59.7 kcal/mol, ΔE -18.3 kcal/mol
acetic acid: CCCCOC(C)=O.Cl, barrier 62.8 kcal/mol, ΔE 3.6 kcal/mol
methyl vinyl ether: CCCCCC(Cl)OC, barrier 66.3 kcal/mol, ΔE -25.0 kcal/mol
silane: CCCC.[SiH3]Cl, barrier 68.5 kcal/mol, ΔE -35.6 kcal/mol